Isomers, calculated energies in kcal/mol (gas phase, no zero-point energy; best shapes found; ±0.6 kcal/mol)

isomer,energy
C=C1[C@@H](C)CC[C@]1(N)SN,0.0
C=C1[C@@H](C)CC[C@@]1(N)SN,1.0
C=CC(N)(SN)/C(C)=C/C,20.0

isomer,energy
C=C1C[C@@H](C)[C@H](Cl)C1,0.0
C=C(C)C/C(C)=C/Cl,15.0
C[C@@]12C[C@@H](Cl)[C@]1(C)C2,24.9

isomer,energy
Cc1cc[nH]c1,0.0
CC1=CC(=N)C1,34.2
CC1C=CC1=N,37.8
C=C1C=CC1N,46.6
C/C=C/C1C=N1,56.0
C=C=CC1CN1,63.1
CC1=C[C@@H]2N[C@H]12,69.0
CC1=CC=C1N,72.8

isomer,energy
C[C@@H]1CNO[C@H]1N,0.0
CCCNOC=N,7.5
CC(C=N)CNO,10.0
C/C(=C\N)CNO,11.2

isomer,energy
CCCC(C)/C(C)=N\C,0.0
C=C(NC)C(C)CCC,1.7
CCC[C@@H]1C[C@@]1(C)NC,12.7

isomer,energy
CC[C@@H](C)C1=NOC[C@H]1Cl,0.0
C=C(Cl)/C(=N\O)C(C)CC,13.2
CC[C@@H](C)C1=NO[C@]1(C)Cl,16.3
CCC(C)/C(N=O)=C(/C)Cl,22.7

isomer,energy
C=C1C=C(C)C(N)O1,0.0
C=C1CC(C)N=CO1,1.7
C=C1CC(C)=NCO1,7.2
C=C1CC(=C)C(N)O1,8.7
C=C1C[C@@]2(C)N[C@H]2O1,20.8
CC(=O)CC1(C)C=N1,28.2
C=C=C[C@@]1(C)N[C@H]1O,45.4

isomer,energy
CC1(C)C=NOC1(C)C,0.0
C=C(C)C(C)(C)/C=N\O,17.7
[C-]#[N+]OC(C)(C)C(C)C,39.7

isomer,energy
COC(=O)CC(=O)C#N,0.0
COC(=O)/C=C(/O)C#N,3.7
COC1=CC(=O)C(=N)O1,9.1
CO/C(O)=C\C(=O)C#N,17.3

isomer,energy
CN(N)C(=O)O,0.0
NNCC(=O)O,7.3
NN1CC1(O)O,42.4
[NH3+]N1[CH-]C1(O)O,100.2